Calculated reactions, lowest barriers found (gas phase, electronic energies; relative to separate molecules; products apart, ions in contact; closed-shell steps only; from a machine-learned potential)

product, barrier, reaction energy (kJ/mol)

From Cc1ccc(CBr)cc1.c1ccoc1
CC1=C[C@@H]2C(CBr)=C[C@H]1[C@@H]1OC=C[C@@H]12	168 ± 4	+45 ± 4  ([4+2] cycloaddition)
C=C1C=CC(CBr)=C[C@@H]1[C@@H]1C=COC1	226 ± 4	+100 ± 4  (addition)
CC1=CCC(CBr)=CC1c1ccco1	242 ± 4	+24 ± 4  (addition)

From FC(F)(F)CBr.NN
N[NH+]([H-]Br)CC(F)(F)F	212 ± 2	-52 ± 3
F.NNC(F)(F)CBr	284 ± 3	-27 ± 2

From BrCBr.NN
Br.NNCBr	195 ± 2	-41 ± 2
N[NH2+]CBr.[Br-]	196 ± 2	-58 ± 2  (substitution at carbon)

From FCCBr.NN
N[NH2+]CCF.[Br-]	206 ± 2	-67 ± 2  (substitution at carbon)

From CC(=O)OCBr.NN
CC(O)(NN)OCBr	168 ± 2	-27 ± 2  (addition)
C.NNC(=O)OCBr	334 ± 2	-41 ± 2

From NN.[SiH3]CBr
CBr.NN[SiH3]	173 ± 1	-48 ± 1
NN[SiH2]CBr.[H][H]	175 ± 1	-38 ± 2
N[NH2+]C[SiH3].[Br-]	195 ± 2	-52 ± 2  (substitution at carbon)

From NN.OCBr
C=O.N[NH3+].[Br-]	-2 ± 2	-34 ± 2  (loss of bromide)
N[NH2+]CO.[Br-]	116 ± 2	-85 ± 2  (substitution at carbon)

From C=CCBr.NN
C=CC[NH2+]N.[Br-]	161 ± 2	-62 ± 2  (substitution at carbon)
CC(CBr)NN	207 ± 2	-104 ± 2  (addition)